Calculated relative energies of isomers, eV (electronic energies, gas phase; best shapes found; from a machine-learned potential, ±0.03 eV)

C#C[C@H]1CCN[C@@]1(C)[C@@H](C)N  0.00
C#C[C@H](CCN)[C@@H](C)C(C)=N  0.18
C=C1[C@H](CCN)[C@@]1(C)C(C)=N  0.28
C#CC(CCN)/C(C)=C(\C)N  0.31